Isomers, calculated energies in kJ/mol (electronic energies, gas phase; best shapes found)

C#C[BH-]1SC1C(C)=[NH2+] < C#CB/C(S)=C(\C)N < C=C=[BH-]C(=S)C(C)=[NH2+] < C=C=[BH-]C(=[SH+])C(=C)N
0, 31 ± 2, 150 ± 9, 162 ± 2